Easiest reactions found, calculated (gas phase, no zero-point energy; relative to separate molecules; products apart, ions in contact; closed-shell steps only; machine-learned potential)

From NC#CS.O=C1SCC1=S
* NC(=C=S)C1(S)CSC1=O, Ea = 32 ± 3 kJ/mol, reaction energy -144 ± 3 kJ/mol  (addition)
* NC#CSSC1=C(O)SC1, Ea = 56 ± 3 kJ/mol, reaction energy -44 ± 3 kJ/mol  (addition)
* NC1=C(S)OC2=C(CS2)S1, Ea = 92 ± 3 kJ/mol, reaction energy -103 ± 3 kJ/mol  ([4+2] cycloaddition)
* N=C=C(S)C1(O)SCC1=S, Ea = 95 ± 3 kJ/mol, reaction energy -81 ± 3 kJ/mol  (addition)
* NC#CSC(=O)C(=S)CS, Ea = 107 ± 3 kJ/mol, reaction energy -70 ± 3 kJ/mol
* NC(=C=S)OC1SCC1=S, Ea = 146 ± 3 kJ/mol, reaction energy -12 ± 3 kJ/mol  (addition)

From CC1=C(C)S1.CC1=C2OC12
* CC1=CO[C@@]12[C@@]1(C)S[C@]12C, Ea = -22 ± 3 kJ/mol, reaction energy -346 ± 3 kJ/mol

From CNCN(C)C(=O)Br
* C=[NH+]C.CN=C=O.[Br-], Ea = 155 ± 3 kJ/mol, reaction energy +139 ± 3 kJ/mol
* CN1CN(C)C1(O)Br, Ea = 264 ± 2 kJ/mol, reaction energy +98 ± 2 kJ/mol
* CBr.CNCN=C=O, Ea = 348 ± 3 kJ/mol, reaction energy +53 ± 2 kJ/mol  (loss of bromomethane)

From CCNC1(C)CC1
* C=C1CC1.CCN, Ea = 308 ± 2 kJ/mol, reaction energy +134 ± 2 kJ/mol
* C.C=NC1(C)CC1, Ea = 364 ± 9 kJ/mol, reaction energy +74 ± 2 kJ/mol  (loss of methane)

From Oc1c[nH]c2ccccc12
* OC1=C2C=CC=CC2N=C1, Ea = 231 ± 3 kJ/mol, reaction energy +149 ± 3 kJ/mol  (hydrogen shift)
* O=C1CNc2ccccc21, Ea = 289 ± 3 kJ/mol, reaction energy -14 ± 3 kJ/mol

From O=C=C1CN=C1Cl
* C=NC(Cl)=C=C=O, Ea = 142 ± 2 kJ/mol, reaction energy +27 ± 2 kJ/mol  (ring opening)
* C=C(C#N)C(=O)Cl, Ea = 262 ± 2 kJ/mol, reaction energy -148 ± 2 kJ/mol
* O=CC1=C(Cl)N=C1, Ea = 319 ± 2 kJ/mol, reaction energy +125 ± 2 kJ/mol  ([1,5] hydrogen shift)

From F[C@@H]1PC[C@H]2O[C@H]12
* O=C1CCPC1F, Ea = 43 ± 9 kJ/mol, reaction energy -340 ± 2 kJ/mol
* O=C1CPC(F)C1, Ea = 48 ± 9 kJ/mol, reaction energy -362 ± 2 kJ/mol
* FC1[CH-][O+]=CCP1, Ea = 60 ± 2 kJ/mol, reaction energy -97 ± 2 kJ/mol  (ring opening)

From C=C(O)C(C)(C)C(O)(S)OC
* CC(C)=C(C)O.COC(O)=S, Ea = 130 ± 3 kJ/mol, reaction energy +2 ± 3 kJ/mol
* C=C(O)C(C)(C)C(=O)OC.S, Ea = 144 ± 3 kJ/mol, reaction energy -31 ± 3 kJ/mol  (loss of hydrogen sulfide)
* C=C(O)C(C)(C)C(=S)OC.O, Ea = 149 ± 3 kJ/mol, reaction energy +10 ± 3 kJ/mol  (loss of water)
* C=C(O)C(C)(C)C(O)=S.CO, Ea = 154 ± 3 kJ/mol, reaction energy +34 ± 3 kJ/mol  (loss of methanol)
* C=C(O)C(C)(C)C(=O)S.CO, Ea = 179 ± 3 kJ/mol, reaction energy +14 ± 3 kJ/mol  (loss of methanol)
* COC(O)(S)C(C)(C)C(C)=O, Ea = 250 ± 3 kJ/mol, reaction energy -58 ± 3 kJ/mol  ([1,3] hydrogen shift)
* CO[C@@]1(O)SC[C@H](O)C1(C)C, Ea = 319 ± 3 kJ/mol, reaction energy -68 ± 3 kJ/mol

From CC1CCCC(=S)O1
* C=CCCCC(=O)S, Ea = 186 ± 2 kJ/mol, reaction energy +32 ± 2 kJ/mol
* C/C=C/CCC(=O)S, Ea = 227 ± 3 kJ/mol, reaction energy +21 ± 2 kJ/mol
* CC1CCC=C(S)O1, Ea = 231 ± 2 kJ/mol, reaction energy +29 ± 2 kJ/mol  ([1,3] hydrogen shift)
* C=CCCCC(O)=S, Ea = 240 ± 2 kJ/mol, reaction energy +40 ± 2 kJ/mol
* C/C=C\CCC(=O)S, Ea = 242 ± 3 kJ/mol, reaction energy +26 ± 2 kJ/mol
* CC1CCCC(=O)S1, Ea = 261 ± 3 kJ/mol, reaction energy -54 ± 2 kJ/mol  ([1,3] shift of a group)
* CC(=O)CCCC=S, Ea = 275 ± 2 kJ/mol, reaction energy +39 ± 2 kJ/mol
* C/C=C/CCC(O)=S, Ea = 298 ± 2 kJ/mol, reaction energy +29 ± 2 kJ/mol

From C=C(C)C(F)C(=C)CCC
* CCC[C@@]12CC[C@]1(C)[C@@H]2F, Ea = 227 ± 3 kJ/mol, reaction energy +44 ± 3 kJ/mol
* C=C1CC[C@@H](CCC)[C@H]1F, Ea = 291 ± 9 kJ/mol, reaction energy -62 ± 3 kJ/mol

From C[C@@H]1C(=O)[C@]1(C)Br
* C/C=C(/C)C(=O)Br, Ea = 100 ± 2 kJ/mol, reaction energy -129 ± 2 kJ/mol
* C/C=C(/C)Br.[C-]#[O+], Ea = 166 ± 9 kJ/mol, reaction energy -91 ± 2 kJ/mol  (retro-[2+1] cycloaddition)

From C#CC(Cl)(NC)C(C)C
* C#C/C(=[NH+]\C)C(C)C.[Cl-], Ea = 63 ± 3 kJ/mol, reaction energy +10 ± 3 kJ/mol  (dissociation)
* C=C=C(Cl)C(C)C.C=N, Ea = 208 ± 3 kJ/mol, reaction energy +77 ± 3 kJ/mol
* C=C=C(Cl)NC.C=CC, Ea = 272 ± 3 kJ/mol, reaction energy +113 ± 3 kJ/mol  (loss of propene)
* CNC1=C(Cl)CCC1C, Ea = 315 ± 3 kJ/mol, reaction energy -135 ± 3 kJ/mol